Calculated reaction energies (gas phase, electronic energies; products apart; closed-shell steps only; machine-learned potential, ±1.1 kcal/mol)

Reactant: N#Cc1ccc(C/C(=N/O)C(=O)O)cc1
Product: N#Cc1ccc(C/C=N/O)cc1.O=C=O
Reaction energy: -6.6 kcal/mol

Reactant: N#Cc1ccc(C/C(=N/O)C(=O)O)cc1
Product: N#Cc1ccc(CC(N=O)C(=O)O)cc1
Reaction energy: 18.0 kcal/mol